Isomers, calculated energies in kJ/mol (gas phase, electronic energies; best shapes found; from a machine-learned potential, ±2 kJ/mol)

| isomer | energy |
|---|---|
| CCC(=S)/C(C)=N\C | 0 |
| CCC1(S)CN=C1C | 11 |
| C=N/C(C)=C(/S)CC | 15 |
| C=N/C(C)=C(\S)CC | 17 |
| CC[C@@]12CN[C@]1(C)S2 | 25 |
| C=C1NCC1(S)CC | 38 |